Easiest reactions found, calculated (electronic energies, gas phase; products apart, ions in contact)

# CC(CO)(N=O)NN

| product | barrier (eV) | reaction energy (eV) |
|---|---|---|
| CC(CO)(N=[NH2+])N[O-] | 1.41 ± 0.02 | 0.49 ± 0.02 |
| C/C(=N\O)NN.C=O | 1.44 ± 0.02 | 0.08 ± 0.02 |
| C/C(CO)=N/O.N=N | 1.73 ± 0.03 | 0.29 ± 0.02 |
| CC(C=O)(NN)NO | 1.94 ± 0.02 | -0.48 ± 0.02 |
| C/C(CO)=N/[O-].N=[NH2+] | 2.07 ± 0.09 | 1.74 ± 0.09 |

# CC1N=C=C(N)NO1

| product | barrier (eV) | reaction energy (eV) |
|---|---|---|
| CC=O.N#CC(=N)N | 0.29 ± 0.02 | -3.14 ± 0.03 |
| CC1N=CC(=N)NO1 | 1.01 ± 0.02 | -1.99 ± 0.03 |
| C/C=N/C#CN.N=O | 1.53 ± 0.02 | 1.32 ± 0.02 |